Isomers, calculated energies in kcal/mol (electronic energies, gas phase; best shapes found; machine-learned potential, ±0.6 kcal/mol)

isomer,energy
CC1(C)CCCNS1,0.0
CC(C)C1CCNS1,4.8
CC(C)(S)CCC=N,7.3
CC1(C)CCC[NH+]1[S-],14.6
C=NSC(C)(C)CC,15.2
CC(C)=CCC[NH2+][S-],28.9

isomer,energy
C=C1CC(Br)=C1CCC,0.0
C#C/C(CCC)=C(\C)Br,5.7
C=C=C(CCC)C(=C)Br,8.6

isomer,energy
O=C=CC1=NN=CC1F,0.0
O=C=CC1=C(F)CN=N1,2.4
O=C=C=C1N=NCC1F,19.5
C=N/N=C1/C(=C=O)C1F,46.4

isomer,energy
O=C(O)C(F)(F)C(F)CS,0.0
OC1(O)SCC(F)C1(F)F,3.2
OC1(O)SC(CF)C1(F)F,14.0

isomer,energy
C[C@@H](N)[C@@H](N)[C@@H](C=O)OC=O,0.0
C[C@@H](NC=O)[C@@H]1COCON1,32.8
C[C@@H](N)[C@H]1NOCO[C@@H]1C=O,48.4
C/C(N)=C\NOCO/C=C/O,74.2

isomer,energy
CC1=NN(C)CC1(C)N,0.0
C=C1NN(C)CC1(C)N,17.5
C/C=N/N(C)CC(C)=N,19.5

isomer,energy
N/C=C(S)\P(=[NH2+])=C(/[O-])F,0.0
NP1C(=S)CNC1(O)F,5.8
NCC(=S)P(=[NH2+])=C([O-])F,5.9
NC[C-]1[S+]2C(=O)P12(N)F,8.0
[NH2+]=P(=C([O-])F)C1(S)CN1,19.7
NCC(=S)P1NC1(O)F,36.7

isomer,energy
CC1=N[C@@H](C)C[C@H]1PS,0.0
C/C=N/[C@@H](C)[C@]1(C)PS1,14.3
C=C1C(C)N(CC)P1S,15.0
C=C(PS)C(C)/N=C/C,22.8
C=CNC(C)C(=C)PS,28.8

isomer,energy
C=C(C)C(CC)C(=O)CC,0.0
CCC(=O)C(CC)=C(C)C,0.8
CCC(=O)[C@@]1(CC)C[C@H]1C,5.2
C=C(C)C(CC)/C(O)=C/C,12.6

isomer,energy
N=C(CN)CCCBr,0.0
NC/C(N)=C\CCBr,2.7
NC1(CCCBr)CN1,15.1